[R]C[Si](C)(C)Cl with phosphaethene (addition): calculated barriers for 7 substituents R (electronic energies, gas phase; relative to separate molecules; closed-shell steps only; lowest routes found; ±3 kJ/mol)

R = bromo: C=P.C[Si](C)(Cl)CBr → CPC(Br)[Si](C)(C)Cl

barrier, reaction energy (kJ/mol)
- vinyl  265  -126
- silyl  270  -124
- bromo  279  -126
- hydroxy  279  -131
- dimethylphosphino  283  -119
- 2-hydroxyethyl  286  -118
- difluoromethyl  286  -118